Loss of acetaldehyde: 6 computed examples (electronic energies, gas phase; products apart; closed-shell steps only; machine-learned potential)

barrier, reaction energy in kcal/mol
C[C@@H](O)[C@@](O)(C#N)NO>>CC=O.N=C=C(O)NO  57.5 ± 0.7  49.0 ± 0.6
C[C@H](O)C[C@@H](C)P>>CC(C)P.CC=O  88.9 ± 0.5  13.3 ± 0.5
C=C=C[C@@H](C)[C@@H](C)O>>C=C/C=C/C.CC=O  43.3 ± 0.3  -0.2 ± 0.3
CC(C)CC(=N)C(C)O>>CC(C)CC=N.CC=O  95.5 ± 0.6  20.4 ± 0.6
C[C@@H](O)C#C[C@](C)(N)Cl>>C#CC(C)(N)Cl.CC=O  78.7 ± 0.6  18.9 ± 0.6
CCONC(C)=N>>CC(=N)N.CC=O  38.7 ± 0.5  -32.9 ± 0.5